Isomers by computed energy, kcal/mol (gas phase, electronic energies; best shapes found; from a machine-learned potential, ±0.6 kcal/mol)

CC(C)(C[OH2+])C(F)F < C[C@H](F)[C@](C)(F)C[OH2+] < CCC(C)([OH2+])C(F)F
0.0, 0.8, 1.8

---

CCC/C(CC)=C(/C)F < C/C=C(\CCC)C(C)F < CCC[C@H]1[C@H](C)[C@@]1(C)F
0.0, 1.2, 8.1

---

C=C(BCC(C)=O)CC=N < C=C1CBC(C)(CC=N)O1 < C=C(O)CBC(=C)CC=N < C=C1C[BH2-]CC(CC=N)=[O+]1 < C=C1C=[BH-]C(C)(CC=[NH2+])O1
0.0, 5.8, 13.8, 23.2, 25.9

---

C[C@H]1CC(=O)N(C)[C@@H]1F < C[C@H]1[C@H](F)CC(=O)N1C < C[C@H]1C=C(O)N(C)[C@@H]1F < C/N=C(\F)C(C)CC=O < C=NC(=O)CC(C)CF < C/N=C(\O)C/C(C)=C/F < CN1[C@H](F)[C@@H]2C[C@@]1(O)C2
0.0, 5.3, 28.9, 29.7, 31.8, 37.6, 45.2

---

CC(=S)NC(=S)C(C)C < C/C(S)=N\C(=S)C(C)C < CC(C)C1=NC(C)(S)S1 < CC(C)=C(S)/N=C(\C)S
0.0, 8.9, 12.5, 15.7

---

C/C(Cl)=C(\C=O)CCl < ClCC1=COCC1Cl < O=C[C@]1(CCl)C[C@@H]1Cl
0.0, 0.2, 10.5

---

N#CC#C[N+]1=C(F)C2C[C-]21 < N#CC1=C2CC=C2N(F)[C]1 < C=C1C=C1N(F)C#CC#N < N#CC#CN(F)C1=C2CC21 < N#C/C=C1\N(F)[C@]12C1=C[C@@H]12
0.0, 7.3, 26.6, 45.7, 47.0

---

N=C1C(F)=NCC1Br < N#CCC/N=C(/F)Br < N#C[C@H]1CN1[C@@H](F)Br < N=C=CC/N=C(/F)Br < FC1(Br)N=C=CCN1
0.0, 0.7, 22.4, 27.2, 46.2

---

CSP(C)/C(O)=C(/[S-])C#[O+] < CSC1(O)C2=C(OP1C)S2 < CSC(=O)P(C)OC1=[C-][SH+]1
0.0, 52.0, 58.6

---

CC1=COC(C)(F)C1 < C[C@H]1CC(F)=C[C@H]1O < C[C@H]1C=C(F)C[C@@H]1O < C[C@H]1C=C(F)C[C@H]1O < CC1=COCC(F)C1 < C=C(F)CC(C)C=O < C=C(F)CO/C=C\C
0.0, 7.4, 7.9, 8.5, 9.3, 13.5, 33.9